Lowest calculated barriers found (electronic energies, gas phase; closed-shell steps only)

{
 "reactant": "C=NC1=COCNN1",
 "reactions_kj_mol": [
  {
   "product": "C1NNC2=NCC2O1",
   "barrier": 176,
   "reaction_energy": 36,
   "error": 2,
   "type": "ring closure (ring of 4)"
  },
  {
   "product": "C=NNC(C=O)N=C",
   "barrier": 222,
   "reaction_energy": 11,
   "error": 2
  },
  {
   "product": "C=NC(=N)COC=N",
   "barrier": 234,
   "reaction_energy": -100,
   "error": 2
  },
  {
   "product": "C[N-]C1=COC[NH+]=N1",
   "barrier": 251,
   "reaction_energy": 120,
   "error": 9,
   "type": "[1,4] hydrogen shift"
  }
 ]
}

---

{
 "reactant": "C=C(Cl)/C=C(/C)OC",
 "reactions_kj_mol": [
  {
   "product": "CC/C(Cl)=C\\C(C)=O",
   "barrier": 217,
   "reaction_energy": -108,
   "error": 3,
   "type": "[1,5] shift of a group"
  },
  {
   "product": "C=C(/C=C(\\C)Cl)OC",
   "barrier": 268,
   "reaction_energy": -18,
   "error": 2,
   "type": "[1,5] hydrogen shift"
  },
  {
   "product": "C=C(Cl)C(C)C(C)=O",
   "barrier": 301,
   "reaction_energy": -99,
   "error": 2,
   "type": "[1,3] shift of a group"
  }
 ]
}